Isomers by computed energy, kcal/mol (gas phase, no zero-point energy; best shapes found; ±0.6 kcal/mol)

isomer,energy
C=C1C(=N)C(C)=C1NC,0.0
CNC1=C(C)C1(C)C#N,10.5
C=C=C(NC)C(C)=C=N,24.1

---

isomer,energy
COCN(C)C(C)=N,0.0
CN/C(C)=N/COC,2.5
C/N=C(\C)NCOC,2.8
C/N=C/N(C)COC,8.5